Computed reactions and their energies (gas phase, electronic energies; reactants and products apart; ±0.6 kcal/mol)

CO/[CH:4]=C\C=[CH2:3].O=C=NC[C:1]#[CH:2]>>CO[CH:4]1C=C[CH2:3][C:1](CN=C=O)=[CH:2]1
formed C1–C3, C2–C4
ΔE -58.4 kcal/mol

C[C@@H]1CC[C@H:1]([Cl:2])[C@@H:3](C)C1>>CC1CC[CH:1]=[C:3](C)C1.[ClH:2]
broken C1–Cl2, C3–H4; formed Cl2–H4
ΔE +17.2 kcal/mol

C[C@H]1C[C@H](C)[C@@H:2]([Cl:3])[CH2:1]C1>>C[C@H]1C[C@H](C)[CH:2]=[CH:1]C1.[ClH:3]
broken C1–H4, C2–Cl3; formed Cl3–H4
ΔE +19.7 kcal/mol

C[C@@H]1CC[C@H:1](Cl)[C@@H:2](C)[CH2:3]1>>CC(CC/[C:1](Cl)=[CH:2]/C)[CH3:3]
broken C1–H4, C2–C3; formed C3–H4
ΔE +20.0 kcal/mol

C[C@@H]1[C@@H](Cl)CC[C@@H:2]([CH3:1])[CH2:3]1>>CC(C(Cl)CC[CH:2]=[CH2:1])[CH3:3]
broken C1–H4, C2–C3; formed C3–H4
ΔE +22.5 kcal/mol